Computed reactions, easiest found (electronic energies, gas phase; reactants and products apart; closed-shell steps only)

**CC1C(N)=C1[SiH3]**

| product | barrier (kJ/mol) | reaction energy (kJ/mol) |
|---|---|---|
| CCC(N)=C=[SiH2] | 273 ± 9 | 2 ± 2 |
| CCC([SiH3])=C=N | 308 ± 2 | -88 ± 2 |
| C[C@H]1[C@@H]2N[C@]12[SiH3] | 313 ± 2 | 65 ± 2 |
| CC1=C([SiH3])C1=N.[H][H] | 332 ± 2 | 137 ± 2 |
| CC1(N)C=C1[SiH3] | 350 ± 2 | 23 ± 2 |
| C.NC1=CC1=[SiH2] | 367 ± 2 | 163 ± 2 |
| C.N=C1C=C1[SiH3] | 368 ± 2 | 98 ± 2 |

---

**CCC[B-]1(C)C(C)[S+]1C**

| product | barrier (kJ/mol) | reaction energy (kJ/mol) |
|---|---|---|
| CCCC(C)B(C)SC | 183 ± 3 | -72 ± 3 |
| CCCB(SC)C(C)C | 188 ± 3 | -66 ± 3 |
| CC=S.CCCB(C)C | 203 ± 3 | 94 ± 3 |

---

**CC12N=CCP1C2=O**

| product | barrier (kJ/mol) | reaction energy (kJ/mol) |
|---|---|---|
| CC1=NC2CP2C1=O | 76 ± 9 | -63 ± 2 |
| Cc1ncc[pH]c1=O | 84 ± 2 | -44 ± 2 |
| CC1=NCC=PC1=O | 108 ± 2 | -40 ± 2 |
| C=C1N=CCP=C1O | 155 ± 2 | -21 ± 2 |

---

**BC/C(CCCO)=N/CO**

| product | barrier (kJ/mol) | reaction energy (kJ/mol) |
|---|---|---|
| BCC(=N)CCCO.C=O | 180 ± 3 | 68 ± 3 |
| OC/N=C1/[BH2-]C[OH+]CCC1 | 212 ± 3 | 144 ± 3 |
| OCNC1(CCC=[OH+])[BH2-]C1 | 244 ± 3 | 188 ± 9 |
| BC/C(CC=C)=N/CO.O | 302 ± 3 | 33 ± 3 |
| BC/C(CC)=N/CO.C=O | 392 ± 3 | 80 ± 3 |

---

**CC1=NS[C@@H]2O[C@H](C1)O2**

| product | barrier (kJ/mol) | reaction energy (kJ/mol) |
|---|---|---|
| C/C(CC=O)=N/SC=O | 156 ± 3 | -64 ± 3 |

---

**C[C@H]1CNCO[C@H]1C**

| product | barrier (kJ/mol) | reaction energy (kJ/mol) |
|---|---|---|
| C=NC[C@H](C)[C@H](C)O | 262 ± 2 | 34 ± 2 |
| C[C-]1C[NH2+]COC1C | 331 ± 2 | 302 ± 2 |
| C[C@H](O)[C@H]1CCNC1 | 369 ± 2 | 1 ± 2 |
| CCC1(C)CNCO1 | 398 ± 2 | 1 ± 2 |
| C=COCNCCC | 489 ± 2 | 88 ± 2 |

---

**CC(=N)SCO.CC(O)CBr**

| product | barrier (kJ/mol) | reaction energy (kJ/mol) |
|---|---|---|
| C=O.CC(N)=S.CC(O)CBr | 53 ± 3 | 54 ± 3 |
| C.CC(=N)SCO.O=CCBr | 316 ± 3 | 67 ± 3 |

---

**COC(C)(O)CC=O**

| product | barrier (kJ/mol) | reaction energy (kJ/mol) |
|---|---|---|
| C=CO.COC(C)=O | 125 ± 1 | 22 ± 1 |
| CC(=O)CC=O.CO | 186 ± 1 | 50 ± 1 |
| CO[C@]1(C)C[C@H](O)O1 | 220 ± 1 | 36 ± 1 |
| CO/C(C)=C\C=O.O | 257 ± 2 | 63 ± 1 |
| C=C(CC=O)OC.O | 269 ± 1 | 73 ± 1 |
| COC(C)(O)/C=C/O | 288 ± 1 | 34 ± 1 |
| C.COC(=O)CC=O | 341 ± 2 | -14 ± 1 |